Substituent effects on [R]CCC(=O)O (loss of carbon dioxide), calculated (electronic energies, gas phase; closed-shell steps only; lowest routes found; from a machine-learned potential)

R = benzyl: O=C(O)CCCc1ccccc1 → CCCc1ccccc1.O=C=O

barrier, kcal/mol
O=C(O)CCC(=O)O → CCC(=O)O.O=C=O: 75.0 ± 0.3
O=C(O)CCC1CCC1 → CCC1CCC1.O=C=O: 75.3 ± 0.4
COCCC(=O)O → CCOC.O=C=O: 75.6 ± 0.3
O=C(O)CCC1CC1 → CCC1CC1.O=C=O: 75.6 ± 0.3
O=C(O)CCCCO → CCCCO.O=C=O: 75.7 ± 0.3
NCCCC(=O)O → CCCN.O=C=O: 75.7 ± 0.5
CP(C)CCC(=O)O → CCP(C)C.O=C=O: 76.2 ± 0.6
CSCCC(=O)O → CCSC.O=C=O: 76.2 ± 0.5
CC(=O)CCC(=O)O → CCC(C)=O.O=C=O: 76.3 ± 0.3
CC#CCCC(=O)O → CC#CCC.O=C=O: 76.3 ± 0.3
COC(=O)CCC(=O)O → CCC(=O)OC.O=C=O: 76.4 ± 0.4
C[Si](C)(C)CCC(=O)O → CC[Si](C)(C)C.O=C=O: 76.4 ± 0.6
O=C(O)CC[SiH3] → CC[SiH3].O=C=O: 76.5 ± 0.4
C=CCCC(=O)O → C=CCC.O=C=O: 76.5 ± 0.3
CCC(=O)O → CC.O=C=O: 76.7 ± 0.2
O=C(O)CCc1ccc(F)cc1 → CCc1ccc(F)cc1.O=C=O: 76.7 ± 0.8
COc1ccc(CCC(=O)O)cc1 → CCc1ccc(OC)cc1.O=C=O: 76.8 ± 0.5
C#CCCC(=O)O → C#CCC.O=C=O: 76.8 ± 0.3
CC(C)CCC(=O)O → CCC(C)C.O=C=O: 76.8 ± 0.3
CC(=O)CCCC(=O)O → CCCC(C)=O.O=C=O: 77.0 ± 0.4
O=C(O)CCc1cccs1 → CCc1cccs1.O=C=O: 77.0 ± 0.7
O=C(O)CCOC(F)(F)F → CCOC(F)(F)F.O=C=O: 77.2 ± 0.7
O=C(O)CCCO → CCCO.O=C=O: 77.3 ± 0.3
O=C(O)CCC1CO1 → CCC1CO1.O=C=O: 77.3 ± 0.3
C=CCCCC(=O)O → C=CCCC.O=C=O: 77.4 ± 0.3
O=C(O)CCS → CCS.O=C=O: 77.4 ± 0.4
NCCC(=O)O → CCN.O=C=O: 77.5 ± 0.4
O=C(O)CCCF → CCCF.O=C=O: 77.7 ± 0.5
COCCCC(=O)O → CCCOC.O=C=O: 78.2 ± 0.3
O=C(O)CCO → CCO.O=C=O: 78.3 ± 0.2
N#CCCCC(=O)O → CCCC#N.O=C=O: 78.4 ± 0.6
C=C(C)CCC(=O)O → C=C(C)CC.O=C=O: 78.8 ± 0.3
O=C(O)CCCc1ccccc1 → CCCc1ccccc1.O=C=O: 79.1 ± 0.5
Cc1ccc(CCC(=O)O)cc1 → CCc1ccc(C)cc1.O=C=O: 79.3 ± 0.5
O=C(O)CCB(O)O → CCB(O)O.O=C=O: 79.8 ± 0.6
O=C(O)CCc1ccc(Cl)cc1 → CCc1ccc(Cl)cc1.O=C=O: 79.9 ± 0.8
N#Cc1ccc(CCC(=O)O)cc1 → CCc1ccc(C#N)cc1.O=C=O: 80.0 ± 0.9
O=C(O)CCc1ccncc1 → CCc1ccncc1.O=C=O: 80.0 ± 0.8